Computed barriers and reaction energies (gas phase, no zero-point energy; reactants and products apart; closed-shell steps only; from a machine-learned potential)

CC(=O)C(/[CH:1]=C/[CH2:4]C#N)[CH:2]=[O:3] → CC(=O)[C@@H]1[C@@H:1](/C=[CH:4]\C#N)[C@H:2]1[OH:3] (rearrangement): broken C4-H5; formed C1-C2, O3-H5; barrier 53.0 ± 0.8 kcal/mol; reaction energy +9.3 ± 0.8 kcal/mol

CC([CH:1](C=O)/C=C/CC#N)=[O:2] → C/C(=[C:1](C=O)\C=C\CC#N)[OH:2] ([1,3] hydrogen shift): broken C1-H3; formed O2-H3; barrier 53.4 ± 0.8 kcal/mol; reaction energy -6.3 ± 0.8 kcal/mol

CC(=O)[CH:2](C=O)/C=[CH:1]/C[C:3]#[N:4] → CC(=O)/[C:2](C=O)=C/[CH:1]1C[C:3]1=[NH:4] (rearrangement): broken C2-H5; formed C1-C3, N4-H5; barrier 59.4 ± 0.8 kcal/mol; reaction energy +32.0 ± 0.8 kcal/mol

N#CC/[CH:1]=C/[CH:2](C=O)[C:3](=O)[CH3:4] → N#CC[CH2:1]/C=[CH:2]/C=O.O=[C:3]=[CH2:4] (loss of ketene): broken C2-C3, C4-H5; formed C1-H5; barrier 66.1 ± 0.8 kcal/mol; reaction energy +22.7 ± 0.8 kcal/mol

CC(=O)C(C=O)/C=C/[CH2:1][C:2]#[N:3] → CC(=O)[C@@H](C=O)/C=C/[C@@H:1]1[CH:2]=[N:3]1 (rearrangement): broken C1-H4; formed C1-N3, C2-H4; barrier 77.4 ± 2.1 kcal/mol; reaction energy +42.2 ± 0.8 kcal/mol

* * *

COC[O:2][CH3:1].[NH3:3] → COC[OH:2].[CH3:1][NH2:3] (exchange): broken C1-O2, N3-H4; formed C1-N3, O2-H4; barrier 75.8 ± 0.4 kcal/mol; reaction energy +0.5 ± 0.4 kcal/mol